Calculated reactions, lowest barriers found (gas phase, no zero-point energy; relative to separate molecules; products apart, ions in contact; closed-shell steps only; from a machine-learned potential)

Reactant: C=C1O[C@@H]2S[C@H]12.N#COC1CO1
Product: N=C(CC1=C2S[C@H]2O1)O[C@@H]1CO1
Barrier: 180 ± 4 kJ/mol
Reaction energy: 70 ± 4 kJ/mol

* * *

Reactant: C/C=C(/C=C(/C)N)OC
Product: CC/C(=C\C(C)=N)OC
Barrier: 112 ± 3 kJ/mol
Reaction energy: -10 ± 3 kJ/mol

Reactant: C/C=C(/C=C(/C)N)OC
Product: CC=C=CC(C)=N.CO
Barrier: 196 ± 3 kJ/mol
Reaction energy: 124 ± 3 kJ/mol

Reactant: C/C=C(/C=C(/C)N)OC
Product: COC1=C[C@@](C)(N)[C@H]1C
Barrier: 215 ± 3 kJ/mol
Reaction energy: 46 ± 3 kJ/mol

Reactant: C/C=C(/C=C(/C)N)OC
Product: C.C=CC(=O)/C=C(/C)N
Barrier: 269 ± 9 kJ/mol
Reaction energy: -42 ± 3 kJ/mol

Reactant: C/C=C(/C=C(/C)N)OC
Product: C=[O+][C-](/C=C(/C)N)CC
Barrier: 343 ± 9 kJ/mol
Reaction energy: 192 ± 3 kJ/mol

* * *

Reactant: COC1NNC=C=C1N
Product: COC1NNC=CC1=N
Barrier: 133 ± 3 kJ/mol
Reaction energy: -163 ± 3 kJ/mol

Reactant: COC1NNC=C=C1N
Product: COC=N.N=CC#CN
Barrier: 168 ± 9 kJ/mol
Reaction energy: -55 ± 3 kJ/mol

Reactant: COC1NNC=C=C1N
Product: CO.NC1=C=CNN=C1
Barrier: 202 ± 3 kJ/mol
Reaction energy: -37 ± 3 kJ/mol

Reactant: COC1NNC=C=C1N
Product: C#CC(=N)C(NN)OC
Barrier: 239 ± 3 kJ/mol
Reaction energy: -11 ± 3 kJ/mol

* * *

Reactant: C=CCSCO.FC1C2=C1ON=C2
Product: OCS/C=C/C[C@@]12ON=C[C@@H]1[C@@H]2F
Barrier: 38 ± 4 kJ/mol
Reaction energy: -271 ± 4 kJ/mol

* * *

Reactant: C=C[Si]1(NC)CNC1=C
Product: C=C[Si]1(NC)CN=C1C
Barrier: 260 ± 3 kJ/mol
Reaction energy: -25 ± 3 kJ/mol

Reactant: C=C[Si]1(NC)CNC1=C
Product: C=C/[Si](=N\C)C(=C)NC
Barrier: 298 ± 3 kJ/mol
Reaction energy: 83 ± 3 kJ/mol

Reactant: C=C[Si]1(NC)CNC1=C
Product: C#C[Si](C=C)(CN)NC
Barrier: 315 ± 3 kJ/mol
Reaction energy: 20 ± 3 kJ/mol

* * *

Reactant: CC(O)/C(C=N)=C/S
Product: CC(O)/C(C=S)=C/N
Barrier: 10 ± 2 kJ/mol
Reaction energy: -35 ± 2 kJ/mol

* * *

Reactant: C=C1COC(Br)N1CC
Product: C=C(CBr)N(C=O)CC
Barrier: 140 ± 3 kJ/mol
Reaction energy: -35 ± 3 kJ/mol

Reactant: C=C1COC(Br)N1CC
Product: C=C(Br)CO/C=N/CC
Barrier: 210 ± 3 kJ/mol
Reaction energy: 51 ± 3 kJ/mol

Reactant: C=C1COC(Br)N1CC
Product: C=C.CC1=NC(Br)OC1
Barrier: 236 ± 3 kJ/mol
Reaction energy: 73 ± 3 kJ/mol

Reactant: C=C1COC(Br)N1CC
Product: CC[N+](C=O)=C1CC1.[Br-]
Barrier: 236 ± 3 kJ/mol
Reaction energy: 158 ± 3 kJ/mol

Reactant: C=C1COC(Br)N1CC
Product: C=C.C=C1COC(Br)N1
Barrier: 355 ± 3 kJ/mol
Reaction energy: 104 ± 3 kJ/mol

Reactant: C=C1COC(Br)N1CC
Product: C=C(C)N(CC)C(=O)Br
Barrier: 356 ± 3 kJ/mol
Reaction energy: -52 ± 3 kJ/mol

Reactant: C=C1COC(Br)N1CC
Product: C=C1[CH-]OC(Br)[NH+]1CC
Barrier: 375 ± 3 kJ/mol
Reaction energy: 284 ± 3 kJ/mol

* * *

Reactant: CC(=O)/N=C(\F)OC(=O)F
Product: CC(=O)N(C(=O)F)C(=O)F
Barrier: 91 ± 3 kJ/mol
Reaction energy: -82 ± 3 kJ/mol

Reactant: CC(=O)/N=C(\F)OC(=O)F
Product: CC(=O)N=C(F)F.O=C=O
Barrier: 223 ± 3 kJ/mol
Reaction energy: -66 ± 3 kJ/mol

Reactant: CC(=O)/N=C(\F)OC(=O)F
Product: CC(=O)F.N#COC(=O)F
Barrier: 245 ± 3 kJ/mol
Reaction energy: 67 ± 3 kJ/mol

Reactant: CC(=O)/N=C(\F)OC(=O)F
Product: C=C(O)/N=C(\F)OC(=O)F
Barrier: 300 ± 3 kJ/mol
Reaction energy: 68 ± 3 kJ/mol

* * *

Reactant: CCPC(=O)Br
Product: Br.CCP=C=O
Barrier: 139 ± 2 kJ/mol
Reaction energy: 75 ± 2 kJ/mol

Reactant: CCPC(=O)Br
Product: CCP(Br)C=O
Barrier: 142 ± 2 kJ/mol
Reaction energy: -29 ± 2 kJ/mol

Reactant: CCPC(=O)Br
Product: CCPBr.[C-]#[O+]
Barrier: 147 ± 2 kJ/mol
Reaction energy: -26 ± 2 kJ/mol

Reactant: CCPC(=O)Br
Product: CCC(=O)PBr
Barrier: 173 ± 2 kJ/mol
Reaction energy: -32 ± 2 kJ/mol

Reactant: CCPC(=O)Br
Product: CC/P=C(/O)Br
Barrier: 244 ± 2 kJ/mol
Reaction energy: 78 ± 2 kJ/mol

Reactant: CCPC(=O)Br
Product: C=C.OC(=P)Br
Barrier: 260 ± 2 kJ/mol
Reaction energy: 198 ± 2 kJ/mol

* * *

Reactant: CN[C@@]1(P(C)S)O[C@H]1Cl
Product: C/N=C(/OCCl)P(C)S
Barrier: 205 ± 3 kJ/mol
Reaction energy: -59 ± 3 kJ/mol

* * *

Reactant: C[Si@@]12COS[C@]1(C=O)C2
Product: C[SiH]1COSC(=C=O)C1
Barrier: 152 ± 3 kJ/mol
Reaction energy: -30 ± 3 kJ/mol

Reactant: C[Si@@]12COS[C@]1(C=O)C2
Product: C[Si]1=COS/C(=C\O)C1
Barrier: 226 ± 3 kJ/mol
Reaction energy: 85 ± 3 kJ/mol

Reactant: C[Si@@]12COS[C@]1(C=O)C2
Product: C[Si]1(C)COSC1=C=O
Barrier: 234 ± 9 kJ/mol
Reaction energy: -88 ± 3 kJ/mol

* * *

Reactant: CCC1C(F)[NH+]1[BH-]1COC(F)C1
Product: CCC[C@@H](F)NB1CO[C@@H](F)C1
Barrier: 233 ± 4 kJ/mol
Reaction energy: -203 ± 4 kJ/mol

Reactant: CCC1C(F)[NH+]1[BH-]1COC(F)C1
Product: CC[C@@H](CF)NB1CO[C@@H](F)C1
Barrier: 254 ± 4 kJ/mol
Reaction energy: -182 ± 4 kJ/mol